Loss of chloride: 6 computed examples (electronic energies, gas phase; relative to the pair in contact; from a machine-learned potential, ±0.02 eV)

(barrier; eV)
- O=C/C=C/CCl.[OH-] → C=C=CC=O.O.[Cl-]: 0.08
- C[S-].NCCl → C=N.CS.[Cl-]: 0.12
- O=C/C=C\CCl.[F-] → C=C=CC=O.F.[Cl-]: 0.60
- O=C/C=C/CCl.[OH-] → C=CC=C=O.O.[Cl-]: 0.68
- NCCCl.[CH2-]C#N → C=CN.CC#N.[Cl-]: 0.79
- NCCCl.O=N[O-] → C=CN.O=NO.[Cl-]: 1.08